Calculated reactions, lowest barriers found (electronic energies, gas phase; reactants and products apart; closed-shell steps only)

reaction, barrier, reaction energy (kJ/mol)
CP(C)/C=C/C=C=O >> CP1CC1/C=C\C=O  301 ± 2  16 ± 2
CP(C)/C=C/C=C=O >> C=CC=C=O.C=PC  321 ± 9  137 ± 2
CP(C)/C=C/C=C=O >> CP(C)/C=C/C#CO  384 ± 2  133 ± 2
CP(C)/C=C/C=C=O >> CP1CC=CC(=O)C1  394 ± 2  -89 ± 2
C/N=C(\F)OC >> CN(C)C(=O)F  244 ± 2  -100 ± 2
C/N=C(\F)OC >> CNC1(F)CO1  306 ± 2  69 ± 2
C/N=C(\F)OC >> CF.CN=C=O  317 ± 2  4 ± 2
C/N=C(\F)OC >> CF.COC#N  414 ± 2  116 ± 2
C#CCC(C)C1=CCC1 >> C=C=CC1CC/C1=C\C  143 ± 2  -15 ± 2
C#CCC(C)C1=CCC1 >> C=C=C.C=CC1=CCC1  241 ± 2  92 ± 2
C#CCC(C)C1=CCC1 >> C#CCC(C)C#C.C=C  338 ± 9  136 ± 2
CNCC1CC1(C)C >> CNCC(C)=C(C)C  294 ± 2  -26 ± 2
CNCC1CC1(C)C >> CN/C=C/CC(C)C  306 ± 9  -43 ± 2
CNCC1CC1(C)C >> C=C(CNC)C(C)C  307 ± 9  -21 ± 2
CN1[SiH2]N=NCC1(N)C=O >> CN1[SiH2]CC1(N)C=O.N#N  156 ± 3  -172 ± 3
CN1[SiH2]N=NCC1(N)C=O >> CN1[SiH2]N=NC=C1C=O.N  242 ± 3  26 ± 3
CN1[SiH2]N=NCC1(N)C=O >> CN[SiH2]/N=N\CC(=N)C=O  257 ± 3  39 ± 3
O=CSN1NC=NCC12CO2 >> C1=NCC2(CO2)N=N1.OC=S  109 ± 3  75 ± 3
O=CSN1NC=NCC12CO2 >> C1=[N+]=CC2(CO2)[N-]N1.OC=S  197 ± 3  68 ± 3
O=CSN1NC=NCC12CO2 >> C1=N[C@H]2NN(SCO2)[C@]12CO2  209 ± 3  33 ± 3
O=CSN1NC=NCC12CO2 >> C=NC1CC(=O)N(SC=O)N1  266 ± 3  -123 ± 3
CN1SC(Cl)(Cl)N2CC1(O)S2 >> CN1SC(Cl)(Cl)N(S)CC1=O  56 ± 3  -113 ± 3
CN1SC(Cl)(Cl)N2CC1(O)S2 >> CNSC(Cl)(Cl)N1CC(=O)S1  171 ± 3  -50 ± 3
CN1SC(Cl)(Cl)N2CC1(O)S2 >> CN1SC(Cl)=NCC1(O)SCl  212 ± 9  -109 ± 3
C=CCC(C)(C)CCCO >> C=C(C)CCCO.C=CC  257 ± 2  90 ± 2
C=CCC(C)(C)CCCO >> C[C@H]1CC(C)(C)[C@@H]1CCO  408 ± 2  -4 ± 2
C=CCC(C)(C)CCCO >> C=CCC(=C)C.CCCO  465 ± 2  94 ± 2
CCOC(=N)C(C)N >> C=CC(=N)OCC.N  317 ± 2  71 ± 2
CCOC(=N)C(C)N >> CC1NC1=N.CCO  350 ± 2  206 ± 2
CCOC(=N)C(C)N >> CC(N)=C=N.CCO  360 ± 2  179 ± 2
CCOC(=N)C(C)N >> CCO/C(N)=C(/C)N  379 ± 2  56 ± 2
CCOC(=N)C(C)N >> CCN.CCOC#N  471 ± 2  126 ± 2
COC(=S)CF.NC#CC(N)O >> CO[C@](S)(CF)C(=C=N)[C@H](N)O  82 ± 4  -98 ± 4
COC(=S)CF.NC#CC(N)O >> COC(S)(CF)C(N)=C=C(N)O  109 ± 4  -82 ± 4
COC(=S)CF.NC#CC(N)O >> CO[C@](S)(CF)O[C@H](N)C#CN  138 ± 4  -12 ± 4
COC(=S)CF.NC#CC(N)O >> CF.COC(=S)OC(N)C#CN  374 ± 4  -19 ± 4
CC1=C(N)/C(=C/F)CN1 >> CC1=[NH+]CC(CF)=C1[NH-]  239 ± 3  88 ± 3
CC1=C(N)/C(=C/F)CN1 >> CC(=N)/C(N)=C1\CC1F  294 ± 9  97 ± 3
CC1=C(N)/C(=C/F)CN1 >> N[C@]12C[C@H]1NC/C2=C\F  309 ± 3  78 ± 3
CC1=C(N)/C(=C/F)CN1 >> CC1=NCC(CF)=C1N  326 ± 3  -49 ± 3
C/C=N/C(C)(C)CCN >> CC1NCCC(C)(C)N1  195 ± 3  -58 ± 3